Hydrogen transfer between molecules, calculated (gas phase, electronic energies; relative to separate molecules; products in contact; machine-learned potential)

reaction energy in kJ/mol
- C/N=C(/C)SC.O=C(S)CCO → C/[NH+]=C(/C)SC.O=C([S-])CCO: -7 ± 4
- C1=CSCCN=1.SC1CN=C1Cl → C1=NCC[S+]=C1.[S-]C1CN=C1Cl: 0 ± 9
- C/C=C(/C)N=S.CS/C(N)=C\S → C/C=C(/C)[N-]S.CSC(=N)C=[SH+]: 82 ± 9
- O=NSCO.SNC1=CCC1 → OC/[S+]=N/O.[S-]NC1=CCC1: 83 ± 9
- CC(=S)C(N)=S.NC=C=C=C=S → CC(=S)C(=N)[S-].[NH2+]=CC#CC=S: 73 ± 4
- C/C=C\N=C/C.O=C=C=NO → C=CC=[N+]=CC.O=C=C[N-]O: 68 ± 9
- C1=NSCC1.O=C1N=CC=N1 → C1#[N+]SCC1.Oc1ncc[n-]1: 175 ± 9